Easiest reactions found, calculated (electronic energies, gas phase; products apart; closed-shell steps only; machine-learned potential)

O=C=C(O)C(O)=S
  O=C1SC(O)=C1O   barrier 5.4 ± 0.5 kcal/mol, energy change 3.2 ± 0.5 kcal/mol
  O=C(O)C(O)=C=S   barrier 28.7 ± 0.5 kcal/mol, energy change -6.2 ± 0.5 kcal/mol
  O=C=C(O)C(=O)S   barrier 32.0 ± 0.5 kcal/mol, energy change 1.5 ± 0.5 kcal/mol
  O=C=S.OC#CO   barrier 53.4 ± 0.5 kcal/mol, energy change 33.7 ± 0.5 kcal/mol
  O=CC12O[S+]1[C-]2O   barrier 84.6 ± 1.1 kcal/mol, energy change 29.8 ± 0.5 kcal/mol


C=C(CC)/C(CC)=C(\C)CC
  C=C(CC)/C(=C\C)C(C)CC   barrier 80.1 ± 0.5 kcal/mol, energy change 0.5 ± 0.4 kcal/mol
  C=C.C=C/C(CC)=C(\C)CC   barrier 85.5 ± 2.1 kcal/mol, energy change 25.6 ± 0.5 kcal/mol


C[C@H](N)C1=C(CF)[C@H]2CN12
  C[C@H](N)[C@@]12CN1C=C2CF   barrier 37.0 ± 0.7 kcal/mol, energy change -0.4 ± 0.7 kcal/mol
  C=C1/C(=C(/C)N)N2CC12.F   barrier 54.5 ± 0.7 kcal/mol, energy change -3.3 ± 0.7 kcal/mol
  C/C(N)=C1\NCC=C1CF   barrier 56.3 ± 0.7 kcal/mol, energy change -48.8 ± 0.7 kcal/mol
  CC1=NC(C(C)N)=C1CF   barrier 57.6 ± 2.1 kcal/mol, energy change -1.4 ± 0.7 kcal/mol
  C[C@H](N)[C@H]1N=CC=C1CF   barrier 72.2 ± 0.8 kcal/mol, energy change -53.5 ± 0.7 kcal/mol


NN1C[C@@H]2CC[C@@]1(NO)CC2
  N[NH+]1CC2CCC1([N-]O)CC2   barrier 56.9 ± 0.8 kcal/mol, energy change 48.6 ± 0.8 kcal/mol
  N=NCC1CCC(=N)CC1.O   barrier 72.2 ± 0.8 kcal/mol, energy change -21.7 ± 0.8 kcal/mol
  CCC1CC/C(=N/O)N(N)C1   barrier 94.4 ± 0.8 kcal/mol, energy change -0.2 ± 0.8 kcal/mol
  CCC1CC/C(=N\O)N(N)C1   barrier 102.0 ± 0.8 kcal/mol, energy change -5.1 ± 0.8 kcal/mol


C[C@H]1O[C@@H]1O[C@H](C)CN
  CC(=O)COC(C)CN   barrier 56.9 ± 0.6 kcal/mol, energy change -18.6 ± 0.6 kcal/mol
  CCC(=O)OC(C)CN   barrier 67.3 ± 2.1 kcal/mol, energy change -41.4 ± 0.6 kcal/mol


C#C[C@]12CCO[C@H]1C2
  C1=CCC2OCCC=12   barrier 67.8 ± 2.0 kcal/mol, energy change 22.1 ± 0.3 kcal/mol
  C1=CC2CC=1CCO2   barrier 77.6 ± 0.3 kcal/mol, energy change 39.2 ± 0.4 kcal/mol
  C#CC1(CCO)C=C1   barrier 78.9 ± 0.3 kcal/mol, energy change 34.7 ± 0.3 kcal/mol


CCNC(C)(C#N)OC=O
  CC/N=C(\C)C#N.O=CO   barrier 20.2 ± 0.7 kcal/mol, energy change 10.7 ± 0.7 kcal/mol
  C=C(C#N)NCC.O=CO   barrier 31.2 ± 0.7 kcal/mol, energy change 10.8 ± 0.7 kcal/mol
  CCNC(C)(O)C#N.[C-]#[O+]   barrier 65.8 ± 0.7 kcal/mol, energy change 8.4 ± 0.7 kcal/mol


CO/C(C1=COC1)=C(\C)S
  COC1=C(C)[SH+]C/C1=C\[O-]   barrier 26.4 ± 0.7 kcal/mol, energy change 4.8 ± 0.7 kcal/mol
  COC(C(C)=S)=C1COC1   barrier 26.7 ± 0.7 kcal/mol, energy change -2.1 ± 0.7 kcal/mol
  COC=C=C(OC)C(C)=S   barrier 59.2 ± 0.8 kcal/mol, energy change 3.2 ± 0.7 kcal/mol